Computed reactions and their energies (gas phase, no zero-point energy; reactants and products apart; from a machine-learned potential)

product, reaction energy (kJ/mol)

**CC(=O)C=N.Nc1ccccc1**
CC(=O)[C@H]1N[C@H]2C=C[C@@H]1C(N)=C2	53 ± 4  ([4+2] cycloaddition)
C[C@](O)(C=N)[C@H]1C=CC=CC1=N	52 ± 4  (addition)
CC(=O)/C=N\c1ccccc1.N	7 ± 4
C[C@H](C=N)O[C@@H]1C=CC=CC1=N	117 ± 4  (addition)
CC(=O)/C=N/[C@H]1C=CC=C[C@@H]1N	74 ± 4  (addition)

**C/C(=C(\F)C(C)Br)C(C)C**
Br.C/C=C(\F)C(C)=C(C)C	77 ± 3  (loss of hydrogen bromide)
CC(Br)=C=C(C)C(C)C.F	99 ± 3  (loss of hydrogen fluoride)
C.C/C=C(C)/C(F)=C(/C)Br	91 ± 3  (loss of methane)

**CSCO/C(O)=C(\O)C=N**
CSCO/C(O)=C(\[O-])C=[NH2+]	67 ± 3  ([1,4] hydrogen shift)
CSCOC(=O)/C(O)=C\N	-78 ± 3  ([1,5] hydrogen shift)
CSCO.N=CC(O)=C=O	109 ± 3
CSCC(O)(C=N)C(=O)O	-96 ± 3  ([1,3] shift of a group)
CSCOC(=O)/C(O)=C/N	-94 ± 3  ([1,5] hydrogen shift)
C/[S+]=C/OC(O)/C(O)=C/[NH-]	243 ± 9  ([1,3] hydrogen shift)

**C#C[C@H]1NN(C#C)[C@H](C)PO1**
C#CC(=N)OPC(C)N=C=C	-171 ± 3